Loss of acetone, calculated (gas phase, no zero-point energy; products apart; closed-shell steps only; from a machine-learned potential, ±0.6 kcal/mol)

barrier, reaction energy in kcal/mol
- C=C(C#CCl)C(C)(C)O → C=C=C=CCl.CC(C)=O: 51, 16
- CC(C)(O)SC(N)CCN → CC(C)=O.NCCC(N)S: 53, 13
- COC(=C(C)C)C(C)(C)O → CC(C)=O.COC=C(C)C: 81, 6
- C=C(C#CCl)C(C)(C)O → C=CC#CCl.CC(C)=O: 85, 12